Calculated reaction path (gas phase, no zero-point energy; ±0.5 kcal/mol)

O=C[N+]1(CF)[BH2-]C1 → CBN(C=O)CF

14
reactant, positions in Å
B 0.55 0.65 1.35
C -0.53 -0.46 1.17
N -0.10 -0.00 -0.19
C -0.94 0.86 -0.92
O -1.95 1.35 -0.48
C 0.79 -0.83 -0.94
F 0.11 -1.90 -1.48
H 1.70 0.34 1.41
H 0.20 1.78 1.46
H -0.31 -1.51 1.29
H -1.58 -0.22 1.32
H -0.56 1.06 -1.93
H 1.22 -0.26 -1.76
H 1.56 -1.21 -0.28

14
transition state, 37 kcal/mol above the reactant
B 0.33 0.37 1.23
C -0.70 -0.78 1.32
N 0.29 0.45 -0.33
C -0.65 1.20 -1.01
O -1.46 1.93 -0.49
C 0.90 -0.61 -1.02
F 0.18 -1.80 -0.78
H 1.43 0.11 1.63
H -0.17 1.36 1.72
H -0.57 -1.77 1.75
H -1.67 -0.64 0.84
H -0.57 1.09 -2.11
H 0.89 -0.45 -2.10
H 1.90 -0.80 -0.64

14
product, -42 kcal/mol relative to the reactant
B 0.28 -0.26 0.93
C -0.88 0.07 1.91
N 0.25 0.03 -0.48
C -0.82 0.62 -1.15
O -1.83 1.03 -0.64
C 1.33 -0.40 -1.32
F 1.07 -1.67 -1.82
H 1.29 -0.78 1.29
H -1.02 1.15 1.98
H -0.70 -0.31 2.91
H -1.84 -0.31 1.55
H -0.65 0.68 -2.24
H 1.44 0.26 -2.17
H 2.24 -0.46 -0.74

Changing bonds at start, saddle and product (Å; atoms numbered as listed): B1–H9 1.19, 1.21, 2.19; C2–N3 1.50, 2.29, 2.64; C2–H9 2.37, 2.24, 1.09


NC(Cl)(Br)C(=O)O → Br.[NH2+]=C(Cl)C(=O)[O-] (loss of hydrogen bromide)

10
reactant, positions in Å
N -0.78 -0.70 1.15
C -0.34 -0.30 -0.10
Cl -1.68 0.33 -1.09
Br 0.52 -1.76 -1.20
C 0.80 0.72 0.06
O 1.46 0.73 1.05
O 1.01 1.56 -0.95
H -1.35 -1.53 1.13
H -0.01 -0.77 1.80
H 0.34 1.43 -1.63

10
transition state, 24 kcal/mol above the reactant
N -0.68 -0.70 1.24
C -0.61 0.09 0.23
Cl -1.91 0.25 -0.80
Br 0.76 -1.45 -2.27
C 0.68 0.96 0.11
O 1.10 1.29 1.21
O 1.07 1.18 -1.06
H -1.48 -1.30 1.41
H 0.11 -0.67 1.88
H 0.93 0.04 -1.75

10
product, 22 kcal/mol relative to the reactant
N -0.93 -0.20 1.66
C -0.61 -0.01 0.43
Cl -1.65 -0.39 -0.81
Br 0.80 -1.18 -3.51
C 0.84 0.62 0.23
O 1.35 0.83 1.33
O 1.17 0.77 -0.94
H -1.81 -0.58 1.96
H -0.18 0.11 2.29
H 0.99 -0.27 -2.41

Changing bonds at start, saddle and product (Å; atoms numbered as listed): C2–Br4 2.01, 3.25, 4.35; O7–H10 0.97, 1.34, 1.81; Br4–H10 3.23, 1.59, 1.44


CC1(O)ON=NC(C=O)=C1N → CC1(O)ON=N/C(=C/O)C1=N ([1,5] hydrogen shift)

18
reactant, positions in Å
C -1.00 -1.72 -0.55
C 0.36 -1.07 -0.40
O 1.11 -1.37 -1.54
O 1.07 -1.59 0.70
N 0.58 -1.17 2.06
N 0.12 -0.04 2.15
C 0.05 0.86 1.09
C -0.26 2.23 1.41
O -0.30 3.12 0.57
C 0.23 0.42 -0.20
N 0.23 1.20 -1.27
H -1.51 -1.35 -1.44
H -0.85 -2.80 -0.64
H -1.62 -1.52 0.33
H 2.03 -1.26 -1.30
H -0.45 2.44 2.47
H 0.10 2.19 -1.13
H 0.38 0.79 -2.17

18
transition state, 11 kcal/mol above the reactant
C -1.00 -1.75 -0.56
C 0.36 -1.10 -0.43
O 1.11 -1.42 -1.56
O 1.07 -1.60 0.70
N 0.57 -1.19 2.05
N 0.12 -0.06 2.15
C 0.04 0.83 1.09
C -0.23 2.17 1.32
O -0.26 3.02 0.37
C 0.24 0.39 -0.25
N 0.25 1.27 -1.20
H -1.50 -1.38 -1.46
H -0.86 -2.82 -0.64
H -1.61 -1.52 0.31
H 2.04 -1.26 -1.35
H -0.43 2.52 2.33
H -0.01 2.39 -0.60
H 0.36 0.90 -2.14

18
product, 8 kcal/mol relative to the reactant
C -1.01 -1.75 -0.54
C 0.37 -1.11 -0.44
O 1.10 -1.49 -1.56
O 1.08 -1.60 0.69
N 0.58 -1.18 2.01
N 0.11 -0.05 2.11
C 0.04 0.84 1.04
C -0.26 2.13 1.33
O -0.31 3.09 0.43
C 0.27 0.39 -0.31
N 0.33 1.23 -1.28
H -1.51 -1.40 -1.44
H -0.88 -2.82 -0.58
H -1.61 -1.48 0.33
H 2.02 -1.29 -1.39
H -0.46 2.44 2.35
H -0.08 2.67 -0.45
H 0.47 0.76 -2.17

Bond lengths, start to saddle to product (Å; atoms in order): N11–H17 1.01, 1.30, 1.71; O9–H17 1.98, 1.19, 1.00